Calculated relative energies of isomers, kcal/mol (gas phase, no zero-point energy; best shapes found; ±0.4 kcal/mol)

| isomer | energy |
|---|---|
| N=C1C=CN=C1 | 0.0 |
| C=N/C=C\C#N | 1.2 |
| N#CC1C=NC1 | 8.9 |
| C=NC=C=C=N | 40.3 |
| C=[NH+]/[C-]=C\C#N | 46.3 |